Easiest reactions found, calculated (gas phase, electronic energies; relative to separate molecules; products apart, ions in contact; closed-shell steps only; from a machine-learned potential)

{"reactant": "C=C1NCCC(=O)C1=C", "reactions_kj_mol": [{"product": "C=C1C(=O)CCN=C1C", "barrier": 240, "reaction_energy": -35, "error": 3, "type": "[1,3] hydrogen shift"}, {"product": "C=C1[NH+]=CCC([O-])=C1C", "barrier": 265, "reaction_energy": 90, "error": 3, "type": "[1,5] hydrogen shift"}, {"product": "C=CC(=O)C(=C)C(C)=N", "barrier": 306, "reaction_energy": 46, "error": 3}, {"product": "C=C1N2CCC(=O)C12C", "barrier": 389, "reaction_energy": 85, "error": 3}]}

---

{"reactant": "O=C=C(Br)C=O", "reactions_kj_mol": [{"product": "O=C1OC=C1Br", "barrier": 69, "reaction_energy": 55, "error": 2, "type": "ring closure (ring of 4)"}, {"product": "O=C=C=COBr", "barrier": 245, "reaction_energy": 193, "error": 9, "type": "[1,3] shift of a group"}, {"product": "O=C=CC(=O)Br", "barrier": 255, "reaction_energy": -72, "error": 2}, {"product": "O=C=C(Br)[C]O", "barrier": 336, "reaction_energy": 160, "error": 2, "type": "[1,2] hydrogen shift"}]}

---

{"reactant": "COC/C=C/C#N.Oc1ccccc1", "reactions_kj_mol": [{"product": "COC/C=C/C(=N)Oc1ccccc1", "barrier": 219, "reaction_energy": -21, "error": 4, "type": "addition"}, {"product": "COC/C=C/C=N/C1C=CC=CC1=O", "barrier": 237, "reaction_energy": 84, "error": 4, "type": "addition"}]}

---

{"reactant": "N#C[C@]12NC[C@H]1O2", "reactions_kj_mol": [{"product": "N#C[C-]1NCC=[O+]1", "barrier": 156, "reaction_energy": 53, "error": 9, "type": "ring opening"}, {"product": "N#C[C]NCC=O", "barrier": 185, "reaction_energy": -9, "error": 2}, {"product": "N#CC(=O)C1CN1", "barrier": 186, "reaction_energy": -93, "error": 2}, {"product": "C=COC(=N)C#N", "barrier": 234, "reaction_energy": -116, "error": 9}, {"product": "N#CC1=NCC1O", "barrier": 254, "reaction_energy": -72, "error": 2}, {"product": "N#CC(=O)CC=N", "barrier": 275, "reaction_energy": -149, "error": 2}]}

---

{"reactant": "N#C/C=C\\CN", "reactions_kj_mol": [{"product": "N#C[C@H]1C[C@H]1N", "barrier": 248, "reaction_energy": 25, "error": 2}, {"product": "N=C1C=CCN1", "barrier": 276, "reaction_energy": -35, "error": 2}, {"product": "N=C=CC1CN1", "barrier": 307, "reaction_energy": 158, "error": 2}, {"product": "C=CC#N.C=N", "barrier": 361, "reaction_energy": 102, "error": 2}]}

---

{"reactant": "C#N.CC/C=C/C#N", "reactions_kj_mol": [{"product": "C/C=C/C(C#N)C=N", "barrier": 151, "reaction_energy": -26, "error": 2, "type": "addition"}, {"product": "CCC(C#N)C=C=N", "barrier": 252, "reaction_energy": -3, "error": 2, "type": "addition"}]}

---

{"reactant": "CC(C)/C=C/C#N.CO", "reactions_kj_mol": [{"product": "COC(C#N)CC(C)C", "barrier": 248, "reaction_energy": -56, "error": 3, "type": "addition"}]}

---

{"reactant": "CN=C=[O+]C(C)(C)C", "reactions_kj_mol": [{"product": "CN=C=[O+]CC(C)C", "barrier": 107, "reaction_energy": 46, "error": 2}, {"product": "CC#[N+]C.CC(C)=O", "barrier": 277, "reaction_energy": -39, "error": 2, "type": "loss of acetone"}, {"product": "C/N=C(\\C)[O+]=C(C)C", "barrier": 279, "reaction_energy": 6, "error": 2, "type": "[1,3] shift of a group"}, {"product": "C/[NH+]=C1\\CC(C)(C)O1", "barrier": 317, "reaction_energy": -95, "error": 2}, {"product": "CC(C)=[O+][C]N(C)C", "barrier": 399, "reaction_energy": 127, "error": 2, "type": "[1,4] shift of a group"}]}